Calculated reactions, lowest barriers found (gas phase, no zero-point energy; reactants and products apart; closed-shell steps only)

Reactant: CC[SiH2]N(C)C(C)(C)C
Product: C=C(C)C.CC[SiH2]NC
Barrier: 310 ± 3 kJ/mol
Reaction energy: +70 ± 3 kJ/mol

Reactant: CC[SiH2]N(C)C(C)(C)C
Product: C=NC(C)(C)C.CC[SiH3]
Barrier: 347 ± 3 kJ/mol
Reaction energy: +151 ± 3 kJ/mol

Reactant: CC[SiH2]N(C)C(C)(C)C
Product: CN([SiH](C)C)C(C)(C)C
Barrier: 467 ± 9 kJ/mol
Reaction energy: -52 ± 3 kJ/mol


Reactant: S=C1CCC12COCO2
Product: O=COCC1=C(S)CC1
Barrier: 194 ± 3 kJ/mol
Reaction energy: -50 ± 3 kJ/mol

Reactant: S=C1CCC12COCO2
Product: C=C1COCO1.C=C=S
Barrier: 220 ± 9 kJ/mol
Reaction energy: +96 ± 3 kJ/mol

Reactant: S=C1CCC12COCO2
Product: CCC(=S)C1=COCO1
Barrier: 237 ± 9 kJ/mol
Reaction energy: -30 ± 3 kJ/mol

Reactant: S=C1CCC12COCO2
Product: S=CCCC1=COCO1
Barrier: 247 ± 3 kJ/mol
Reaction energy: 0 ± 3 kJ/mol

Reactant: S=C1CCC12COCO2
Product: S=CC/C=C1\COCO1
Barrier: 332 ± 3 kJ/mol
Reaction energy: -6 ± 3 kJ/mol

Reactant: S=C1CCC12COCO2
Product: C=O.O=C1CCC(=S)C1
Barrier: 336 ± 3 kJ/mol
Reaction energy: -40 ± 3 kJ/mol


Reactant: C1=CCC=NN=1.Cc1ncnoc1=O
Product: CC1=N[C@@H]2C3=CC[C@@H](N=N3)N2OC1=O
Barrier: 126 ± 4 kJ/mol
Reaction energy: -3 ± 4 kJ/mol


Reactant: CON1C(=O)[SiH2]NCC1C=O
Product: C=O.O=CC1CN[SiH2]C(O)=N1
Barrier: 206 ± 3 kJ/mol
Reaction energy: -70 ± 3 kJ/mol

Reactant: CON1C(=O)[SiH2]NCC1C=O
Product: CO.O=CC1=NC(=O)[SiH2]NC1
Barrier: 251 ± 3 kJ/mol
Reaction energy: -47 ± 3 kJ/mol

Reactant: CON1C(=O)[SiH2]NCC1C=O
Product: CON1C(=O)[SiH2]N2C[C@@H]1[C@@H]2O
Barrier: 260 ± 3 kJ/mol
Reaction energy: +93 ± 3 kJ/mol

Reactant: CON1C(=O)[SiH2]NCC1C=O
Product: CON1C(=O)[SiH2]NC/C1=C\O
Barrier: 302 ± 3 kJ/mol
Reaction energy: +34 ± 3 kJ/mol


Reactant: C[C@@H]1C2=C(F)[C@@H]21.O/C(F)=C/F
Product: C[C@H]1C=C(F)[C@@H]1[C@H](F)C(=O)F
Barrier: -22 ± 3 kJ/mol
Reaction energy: -439 ± 3 kJ/mol

Reactant: C[C@@H]1C2=C(F)[C@@H]21.O/C(F)=C/F
Product: CC1=C2[C@@H]1[C@]2(F)[C@@H](F)[C@@H](O)F
Barrier: 85 ± 4 kJ/mol
Reaction energy: -171 ± 3 kJ/mol


Reactant: ON1[C@@H]2C[C@@H]21
Product: C=C/C=N/O
Barrier: 79 ± 2 kJ/mol
Reaction energy: -206 ± 1 kJ/mol

Reactant: ON1[C@@H]2C[C@@H]21
Product: OC1CC=N1
Barrier: 164 ± 2 kJ/mol
Reaction energy: -267 ± 2 kJ/mol

Reactant: ON1[C@@H]2C[C@@H]21
Product: O=NC1CC1
Barrier: 257 ± 2 kJ/mol
Reaction energy: -116 ± 2 kJ/mol


Reactant: CC1PSN1C.NOC(O)S
Product: C/C=N/C.OC(S)O[NH2+]P[S-]
Barrier: 147 ± 9 kJ/mol
Reaction energy: -11 ± 3 kJ/mol


Reactant: C=C(CC)C(P)CC
Product: C=C.C=CC(P)CC
Barrier: 354 ± 9 kJ/mol
Reaction energy: +116 ± 2 kJ/mol


Reactant: COC(=O)CCF.[CH2-][S+](C)C
Product: CO/C([O-])=C/CC[S+](C)C.F
Barrier: 140 ± 3 kJ/mol
Reaction energy: -12 ± 3 kJ/mol


Reactant: C=C(N)OCCC
Product: C=CC.CC(N)=O
Barrier: 177 ± 2 kJ/mol
Reaction energy: -33 ± 2 kJ/mol

Reactant: C=C(N)OCCC
Product: CCCOC(C)=N
Barrier: 243 ± 2 kJ/mol
Reaction energy: -51 ± 2 kJ/mol

Reactant: C=C(N)OCCC
Product: C=C=N.CCCO
Barrier: 258 ± 2 kJ/mol
Reaction energy: +116 ± 2 kJ/mol

Reactant: C=C(N)OCCC
Product: C#CN.CCCO
Barrier: 354 ± 2 kJ/mol
Reaction energy: +175 ± 2 kJ/mol


Reactant: CN=C=C(C)/C=N\N
Product: C/N=C1\[NH2+][N-]C=C1C
Barrier: 46 ± 2 kJ/mol
Reaction energy: +11 ± 3 kJ/mol

Reactant: CN=C=C(C)/C=N\N
Product: C/N=C\C(C)=C/N=N
Barrier: 128 ± 2 kJ/mol
Reaction energy: +7 ± 2 kJ/mol

Reactant: CN=C=C(C)/C=N\N
Product: CN[C]/C(C)=C\N=N
Barrier: 143 ± 2 kJ/mol
Reaction energy: +121 ± 2 kJ/mol

Reactant: CN=C=C(C)/C=N\N
Product: C/N=C1/[C@@H](C)[C@@H]1N=N
Barrier: 211 ± 2 kJ/mol
Reaction energy: +80 ± 2 kJ/mol


Reactant: CC1=CN=C(F)CC1C
Product: C[C@@H]1C=C(F)N=C[C@@H]1C
Barrier: 203 ± 3 kJ/mol
Reaction energy: +38 ± 3 kJ/mol

Reactant: CC1=CN=C(F)CC1C
Product: C[C@@H]1C=NC(F)=C[C@H]1C
Barrier: 204 ± 3 kJ/mol
Reaction energy: +36 ± 3 kJ/mol

Reactant: CC1=CN=C(F)CC1C
Product: CC1=CCC(C)(F)N=C1
Barrier: 265 ± 3 kJ/mol
Reaction energy: +7 ± 3 kJ/mol

Reactant: CC1=CN=C(F)CC1C
Product: C[C@@]12C=N[C@@H](F)C[C@@H]1C2
Barrier: 275 ± 3 kJ/mol
Reaction energy: +59 ± 3 kJ/mol

Reactant: CC1=CN=C(F)CC1C
Product: C[C@@H]1C=N[C@]2(F)C[C@]12C
Barrier: 289 ± 3 kJ/mol
Reaction energy: +83 ± 3 kJ/mol

Reactant: CC1=CN=C(F)CC1C
Product: C[C@@H]1[C@@H]2[C@@H](F)N=C[C@@]21C
Barrier: 304 ± 3 kJ/mol
Reaction energy: +69 ± 3 kJ/mol

Reactant: CC1=CN=C(F)CC1C
Product: C=C1C=N[C@@H](F)C[C@H]1C
Barrier: 310 ± 3 kJ/mol
Reaction energy: +27 ± 3 kJ/mol

Reactant: CC1=CN=C(F)CC1C
Product: C[C@@H]1CC(F)=N[C@@H]2C[C@H]12
Barrier: 328 ± 9 kJ/mol
Reaction energy: +45 ± 3 kJ/mol

Reactant: CC1=CN=C(F)CC1C
Product: CC1=CN=C=CC1C.F
Barrier: 365 ± 3 kJ/mol
Reaction energy: +258 ± 3 kJ/mol